Lowest calculated barriers found (electronic energies, gas phase; relative to separate molecules; products apart, ions in contact)

product, barrier, reaction energy (kJ/mol)

C=[N+]=[N-].CC#C/C=C/N(C)C
CC#C[C@@H]1CN=N[C@H]1N(C)C	79 ± 3	-124 ± 3
C=NN1[C@@H](N(C)C)[C@@H]1C#CC	112 ± 3	+4 ± 3
C=NNCN(C)/C=C/C#CC	194 ± 3	-73 ± 3

---

CC([OH2+])Br
Br.CC=[OH+]	108 ± 1	-10 ± 1
CC(=[OH+])Br.[H][H]	268 ± 1	+64 ± 1

---

CN(C)/C=C/P(C)C.F
CN(C)C(F)CP(C)C	98 ± 3	-53 ± 3
CN(C)CC(F)P(C)C	235 ± 3	-11 ± 3
C.CN(C)/C=C/P(C)F	253 ± 3	-71 ± 3